Isomers, calculated energies in kcal/mol (gas phase, electronic energies; best shapes found; from a machine-learned potential, ±0.7 kcal/mol)

isomer,energy
COC(C)([O-])COc1ccccc1,0
COC(C)(O)[CH-]Oc1ccccc1,30
[CH2-]C(O)(COc1ccccc1)OC,35

isomer,energy
COC(C)([O-])CC(=O)O,0
COC(C)(O)/C=C(/[O-])O,0
[CH2-]C(O)(CC(=O)O)OC,37

isomer,energy
CC1NCN=C1C(C)(C)Cl,0
C/C=C(\N=C\N)C(C)(C)Cl,3
C=C/C(=N\CN)C(C)(C)Cl,18

isomer,energy
CC(C)NCCN(C)C=O,0
CC(C)/N=C/CN(C)CO,21
CC(C)N1CCN(C)CO1,45
C=NCCN(OC)C(C)C,62

isomer,energy
C[C@H]1C[C@H](O)[C@](F)(Cl)C1,0
C[C@@H](CC=O)C[C@@H](F)Cl,9
CC(C)CC(F)(Cl)C=O,11
C=CC[C@@](F)(Cl)[C@H](C)O,17

isomer,energy
COC(C)([O-])Cc1cccs1,0
COC(C)(O)[CH-]c1cccs1,16
COC(C)(O)Cc1[c-]ccs1,18
[CH2-]C(O)(Cc1cccs1)OC,36